Computed reactions, easiest found (electronic energies, gas phase; products apart; closed-shell steps only; machine-learned potential)

reaction, barrier, reaction energy (kJ/mol)
C[C@H]1C[C@@H]1[C@@](C)(F)C=N -> C/C(C=N)=C1\CC1C.F | 286 ± 3 | 83 ± 3
C[C@H]1C[C@@H]1[C@@](C)(F)C=N -> C/C(F)=C/N.CC1=CC1 | 319 ± 3 | 214 ± 3
C[C@H]1C[C@@H]1[C@@](C)(F)C=N -> C=CCCC(C)(F)C=N | 322 ± 3 | -15 ± 3
C[C@H]1C[C@@H]1[C@@](C)(F)C=N -> C/C=C(/C)C(C)(F)C=N | 323 ± 9 | -17 ± 3
C[C@H]1C[C@@H]1[C@@](C)(F)C=N -> C/C(F)=C/N.CC1C=C1 | 328 ± 3 | 228 ± 3
C[C@H]1C[C@@H]1[C@@](C)(F)C=N -> C=C[C@H](C)[C@@](C)(F)C=N | 337 ± 9 | -14 ± 3